Calculated relative energies of isomers, kcal/mol (gas phase, no zero-point energy; best shapes found; from a machine-learned potential)

isomer,energy
C=C1SCC=C1N(C)CC,0.0
C=C/C(C(=C)[S-])=[N+](/C)CC,25.9 ± 0.8
C=C/C(=C1/CS1)N(C)CC,28.2 ± 0.7

---

isomer,energy
CC(=O)Nc1ccc(C#N)s1,0.0
CC(=O)/N=C1/CC=C(C#N)S1,16.6 ± 0.8
CC(=O)/N=C1\CC=C(C#N)S1,20.5 ± 0.8
CC12NC1(/C=C\C(=S)C#N)O2,74.3 ± 0.8
CC([O-])/N=C1\C=CC(C#N)=[S+]1,81.6 ± 2.1

---

isomer,energy
CO[C@H]1CCO[C@@H]1O,0.0
COC(C=O)CCO,7.9 ± 0.3
CO/C(=C\O)CCO,13.9 ± 0.3

---

isomer,energy
C=C/C=N\C(=C/C(C)N)CC,0.0
CC=C=N/C(=C\C(C)N)CC,6.2 ± 0.8
C=C/[C-]=N\C(=C/C(C)[NH3+])CC,70.6 ± 0.8

---

isomer,energy
C=C1CCCB(N)C1C,0.0
C=C1[C@H](C)NB(C)[C@H]1C,6.4 ± 0.6
C=C[C@H]1CCB(N)[C@H]1C,8.6 ± 0.6
C=CC(=C)C(C)B(C)N,15.2 ± 0.6
CB(N)C(C)C1=CCC1,24.9 ± 0.6

---

isomer,energy
NC1(Cl)CNCC(S)=C1O,0.0
C=NCC(N)(Cl)/C(O)=C/S,18.5 ± 0.7
O[C@]12N[C@@]1(Cl)CNC[C@@H]2S,21.2 ± 0.7

---

isomer,energy
FC(F)C1=CC=C[SiH2]S1,0.0
FC(F)c1ccc([SiH3])s1,4.5 ± 0.6
FC(F)=C1C=CC([SiH3])S1,29.4 ± 0.6
FC(F)C1C=CC(=[SiH2])S1,37.6 ± 0.6
FC(F)C=C=CC([SiH3])=S,54.8 ± 0.6
FC(F)C1=[S+]C([SiH2-])=CC1,70.9 ± 2.1

---

isomer,energy
C#CCc1ccc(C(C)=O)s1,0.0
C#CCc1ccc(CC=O)s1,10.1 ± 0.8
C#CCc1ccc(C2CO2)s1,32.2 ± 0.8

---

isomer,energy
CC1=C(C#N)C2=C(C1)C2,0.0
CC1C=C(C#N)C2=C1C2,4.7 ± 0.6
CC1=CC2=C(C2)C1C#N,5.2 ± 0.6
CC1C=C2CC2=C1C#N,5.8 ± 0.6

---

isomer,energy
CC(N)/C(C=O)=N/S,0.0
C/C(N)=C(\CO)N=S,3.5 ± 2.1
C[C@H](N)C1=NS[C@@H]1O,5.8 ± 0.6
CC(N)/C(=C\O)N=S,12.7 ± 2.1
C[C@H](N)[C@H](C=O)N=S,17.5 ± 2.1